Isomers, calculated energies in kJ/mol (gas phase, no zero-point energy; best shapes found; machine-learned potential, ±3 kJ/mol)

isomer,energy
C[C@]1(N)OCO[C@H](O)C1=N,0
CC(=N)C(=N)C(O)OCO,22
CC(N)(OCO)C(=N)C=O,22